Computed reactions and their energies (electronic energies, gas phase; reactants and products apart; closed-shell steps only; ±0.6 kcal/mol)

reactant: C#CCC(CCC)OC
product: C=C=C.CC/C=C\OC
reaction energy: +24 kcal/mol

reactant: C#CCC(CCC)OC
product: C=C=C.CC/C=C/OC
reaction energy: +22 kcal/mol

reactant: C#CCC(CCC)OC
product: C#CC/C=C/CC.CO
reaction energy: +18 kcal/mol

reactant: C#CCC(CCC)OC
product: C#C/C=C/OC.CCC
reaction energy: +19 kcal/mol

---

reactant: COCOCC(C)(C)CN
product: C=O.COCC(C)(C)CN
reaction energy: +16 kcal/mol

reactant: COCOCC(C)(C)CN
product: C.CC(C)(CN)COC=O
reaction energy: -18 kcal/mol

reactant: COCOCC(C)(C)CN
product: C=C(C)CN.COCOC
reaction energy: +24 kcal/mol

---

reactant: COCC(CCc1ccccc1)N=O
product: C=C(CCc1ccccc1)N=O.CO
reaction energy: +11 kcal/mol

---

reactant: C/C(=C/O)NN.CNCSN=O
product: CN(CSN=O)C(C)(CO)NN
reaction energy: -14 kcal/mol

---

reactant: Nc1ccc(CBC(=O)O)cc1
product: Nc1ccc(CBO)cc1.[C-]#[O+]
reaction energy: -23 kcal/mol

---

reactant: BOC.Cc1oc(=S)osoc1Br
product: COBC1(S)OSOC(Br)=C(C)O1
reaction energy: -28 kcal/mol

reactant: BOC.Cc1oc(=S)osoc1Br
product: C/C=C(\Br)OSOC(=S)OBOC
reaction energy: -60 kcal/mol

---

reactant: CC(O)=C1OCO1
product: C=O.CC(O)=C=O
reaction energy: +9 kcal/mol

reactant: CC(O)=C1OCO1
product: C[C@H](O)[C@@]12O[C@H]1O2
reaction energy: +32 kcal/mol

---

reactant: CS(=O)BC[N+](=O)[O-]
product: O=[N+](O)C[BH-]1CS1=O
reaction energy: +21 kcal/mol

reactant: CS(=O)BC[N+](=O)[O-]
product: CS(=O)C[BH-]1O[N+]1=O
reaction energy: -13 kcal/mol

reactant: CS(=O)BC[N+](=O)[O-]
product: CS(=O)B/C=[N+](/[O-])O
reaction energy: +4 kcal/mol

reactant: CS(=O)BC[N+](=O)[O-]
product: CS(=O)BCON=O
reaction energy: +5 kcal/mol